Lowest calculated barriers found (gas phase, electronic energies)

From B1C[C@H]2C[C@@H]1CO2

| product | barrier (eV) | reaction energy (eV) |
|---|---|---|
| BCC1CC=CO1 | 0.69 ± 0.02 | 0.45 ± 0.02 |
| BCC1C=CCO1 | 1.79 ± 0.02 | 0.87 ± 0.02 |
| OCC1BC=CC1 | 2.11 ± 0.02 | -0.04 ± 0.02 |
| C=BC1CCOC1 | 3.13 ± 0.02 | 1.15 ± 0.02 |
| OCC1BCC=C1 | 3.20 ± 0.02 | 0.15 ± 0.02 |
| COC1CB=CC1 | 3.87 ± 0.09 | 2.10 ± 0.02 |